Easiest reactions found, calculated (electronic energies, gas phase; reactants and products apart; closed-shell steps only)

**CC1ON=CC(=O)O1**

| product | reaction energy (kcal/mol) | barrier (kcal/mol) |
|---|---|---|
| CC=O.O=C=CN=O | +50.0 ± 0.6 | 54.9 ± 0.6 |
| CC(=O)OC(=O)C=N | -33.3 ± 0.6 | 55.6 ± 2.1 |
| CC(=O)O/N=C\C=O | +8.6 ± 0.6 | 67.0 ± 0.6 |
| C=COC(=O)CN=O | +31.6 ± 0.6 | 74.2 ± 0.6 |
| CC1O[NH+]=C=C([O-])O1 | +39.0 ± 0.6 | 81.3 ± 0.6 |

**C=C1C(=N)C1S.CC(C)(F)P12=CC1O2**

| product | reaction energy (kcal/mol) | barrier (kcal/mol) |
|---|---|---|
| CC(C)(F)P1CC(CC2=C(S)C2=N)O1 | -36.3 ± 1.0 | 28.9 ± 1.0 |
| CC(C)(F)P1O[C@H]2NC3=C(C[C@H]21)[C@H]3S | -30.1 ± 1.0 | 29.7 ± 1.0 |
| CC(C)(F)P1O[C@H]2CC3=C(N[C@H]21)[C@@H]3S | -31.0 ± 1.0 | 30.7 ± 1.0 |
| CC(C)(F)P12=C(CC3=C(N)C3S)C1O2 | -31.4 ± 1.0 | 39.4 ± 1.1 |

**C=C=C=C(Cl)/C=N\C**

| product | reaction energy (kcal/mol) | barrier (kcal/mol) |
|---|---|---|
| C=C=C/C(Cl)=C\N=C | -14.2 ± 0.6 | 27.9 ± 0.6 |

**NC1(O)NC(OC=O)=C1S**

| product | reaction energy (kcal/mol) | barrier (kcal/mol) |
|---|---|---|
| N=C(OC=O)/C(S)=C(\N)O | -32.3 ± 0.7 | 13.3 ± 0.7 |
| N=C(OC=O)/C(S)=C(/N)O | -26.5 ± 0.7 | 18.9 ± 0.7 |
| N.O=COC1=C(S)C(=O)N1 | +8.0 ± 0.7 | 39.5 ± 0.7 |
| N=C1NC(OC=O)=C1S.O | +15.2 ± 0.7 | 59.9 ± 0.7 |

**N#C[C@]1(N)C[C@@]1(C#N)N=S**

| product | reaction energy (kcal/mol) | barrier (kcal/mol) |
|---|---|---|
| C=C(C#N)/C(C#N)=N\SN | -23.9 ± 2.1 | 43.2 ± 2.1 |

**CO[C@H]1CN(O)[C@@H]1N**

| product | reaction energy (kcal/mol) | barrier (kcal/mol) |
|---|---|---|
| CO[C@H]1C=N[C@@H]1N.O | -16.2 ± 0.6 | 67.4 ± 0.6 |
| C=COC.N/C=N\O | +0.5 ± 0.6 | 73.1 ± 0.6 |

**CC(Br)C/C(O)=C\F**

| product | reaction energy (kcal/mol) | barrier (kcal/mol) |
|---|---|---|
| Br.C/C=C/C(O)=C\F | +19.4 ± 0.6 | 53.6 ± 0.6 |
| Br.C/C=C\C(O)=C/F | +22.4 ± 0.6 | 56.9 ± 0.6 |
| Br.C=CC/C(O)=C\F | +23.5 ± 0.6 | 58.2 ± 0.6 |
| CC(Br)CC(=O)CF | -11.6 ± 0.6 | 58.9 ± 0.6 |
| C=C(O)CF.C=CBr | +27.0 ± 0.6 | 62.7 ± 0.6 |
| O/C(=C/F)CCCBr | +1.9 ± 0.6 | 76.7 ± 0.6 |

**CSCC1=CCNOC1**

| product | reaction energy (kcal/mol) | barrier (kcal/mol) |
|---|---|---|
| C=C1CCNOC1.C=S | +29.7 ± 0.6 | 47.9 ± 0.6 |
| C=C(CCN=O)CSC | +13.6 ± 0.6 | 53.3 ± 0.6 |
| CSC/C(C=O)=C/CN | -30.8 ± 0.6 | 63.6 ± 2.1 |
| CSC/C(=C/C=N)CO | -29.2 ± 0.7 | 64.6 ± 2.1 |

**C/C=N/C(F)=S.CNC(=S)N=O**

| product | reaction energy (kcal/mol) | barrier (kcal/mol) |
|---|---|---|
| CNC1=NOC(C)N(C(F)=S)S1 | -26.2 ± 0.8 | 22.7 ± 0.8 |
| CN/C(S)=N/O/C(C)=N\C(F)=S | -32.8 ± 0.8 | 35.4 ± 0.8 |

**C/N=N/CS.CC/C(F)=C/S**

| product | reaction energy (kcal/mol) | barrier (kcal/mol) |
|---|---|---|
| CCC(F)(C=S)N(CS)NC | -8.9 ± 0.8 | 14.2 ± 0.9 |
| C=NN(CS)[C@H](S)[C@@H](F)CC | -16.6 ± 0.8 | 39.7 ± 0.8 |

**CCS[C@H](C)[C@@H](BN)C(O)O**

| product | reaction energy (kcal/mol) | barrier (kcal/mol) |
|---|---|---|
| CCS[C@H](C)[C@@H](BN)C=O.O | +9.7 ± 0.8 | 49.4 ± 0.8 |
| CCSC(C)CBN.O=CO | +1.7 ± 0.8 | 80.6 ± 0.8 |

**CC1CNC=NC1=O**

| product | reaction energy (kcal/mol) | barrier (kcal/mol) |
|---|---|---|
| C=CC.N=CN=C=O | +31.0 ± 0.6 | 58.1 ± 0.6 |
| CC1=C(O)N=CNC1 | +10.6 ± 0.6 | 68.7 ± 0.6 |
| CC1=C([O-])N=C[NH2+]C1 | +64.7 ± 0.6 | 72.0 ± 0.6 |
| CC1CN[C]NC1=O | +18.4 ± 0.6 | 74.6 ± 0.6 |
| CC1CN=CN=C1O | +6.2 ± 0.6 | 77.5 ± 0.6 |
| CCC/N=C\N=C=O | +11.5 ± 0.6 | 100.5 ± 0.6 |
| C=N/C=N\C(=O)CC | +24.9 ± 0.6 | 103.7 ± 0.6 |